[1,2] shift of a group: 6 computed examples (gas phase, electronic energies; closed-shell steps only)

barrier, reaction energy in kcal/mol
CCC1(Br)SCC1(C)C → CC[C-]1[S+](Br)CC1(C)C: 31.2 ± 0.7, 20.6 ± 0.7
CP1=CC=CC=1CN → CC1(CN)C=CC=P1: 38.0 ± 0.6, 4.5 ± 0.6
CP1=CC=CC=1CN → CC1C=CC(CN)=P1: 41.0 ± 0.6, 2.5 ± 0.6
CN(N)CON → CN(N)C[NH2+][O-]: 56.5 ± 2.0, 18.6 ± 0.4
CC1(P(F)C=O)NCCN1 → CC1=P(F)(C=O)NCCN1: 60.1 ± 0.7, 11.4 ± 0.7
CCC1(ON)CCCC1 → CCC1([NH2+][O-])CCCC1: 63.4 ± 2.1, 15.3 ± 0.6